Hydrogen shift, calculated barrier and reaction energy (gas phase, no zero-point energy; reactants and products apart; closed-shell steps only; ±0.03 eV)

(barrier, reaction energy; eV)
CC[C@@]12C[C@@H](N1)O[C@H](O)O2 | CC[C@@]12[CH-][C@@H]([NH2+]1)O[C@H](O)O2 | 3.23 | 2.43
C=C1PC2=C(SOC=C2)S1 | C=C1[P-]C2=C(SOC=C2)[SH+]1 | 2.20 | 1.78
C[C@@H](C=S)[C@@H]1CNC[C@H]1Cl | C[C@@H](C=S)[C@@H]1C[NH2+]C[C-]1Cl | 3.08 | 2.72
FC1CBCO1.OC/C=C/CS | FC1C=[BH-]C[OH+]1.OC/C=C/CS | 2.87 | 2.02
C=C1C=NC(Br)CN1C | C=C1[CH-]N=C(Br)C[NH+]1C | 2.81 | 2.04
CC1=C(F)CCN1C | CC1=[N+](C)[CH-]CC1F | 2.54 | 1.05